Isomers by computed energy, kcal/mol (gas phase, no zero-point energy; best shapes found; machine-learned potential)

CCC/C(C)=N/CF  0.0
CC/C=C(\C)NCF  0.1 ± 0.6
C[C@H]1C[C@]1(C)NCF  8.6 ± 0.6

CC1(C)OCN2C=CCC21S  0.0
COC(C)(C)C1(S)C=CC=N1  8.9 ± 0.8
CC1(C)OC/N=C\C/C=C\1S  11.8 ± 0.8
CC1(C)OC[N+]2=CCCC21[S-]  16.9 ± 0.8
CC1(C)OC[NH+]2C=CCC21[S-]  17.3 ± 0.8

O=C1CC[C@H]2C[C@@H]12  0.0
C1=CO[C@H]2C[C@H]2C1  22.4 ± 0.3
C#C[C@H]1CC[C@H]1O  41.7 ± 0.3
O=CCCC1C=C1  51.4 ± 0.3
O/C=C/CC1C=C1  60.2 ± 0.3

C/N=C(\C)C(N)(O)CBr  0.0
C/N=C(\C)C(N)(Br)CO  1.8 ± 0.6
C/N=C(\C)C([NH3+])([O-])CBr  21.7 ± 0.6